Calculated relative energies of isomers, kcal/mol (gas phase, no zero-point energy; best shapes found; from a machine-learned potential, ±0.6 kcal/mol)

| isomer | energy |
|---|---|
| C=C(N)C1=C(C)CC1 | 0 |
| CC1(C)CCC1=C=N | 9 |
| CC12CCC1=C(N)C2 | 31 |

| isomer | energy |
|---|---|
| O=C(O)/C=C/C(F)F | 0 |
| OC(O)=CC=C(F)F | 25 |
| O=C1OC1CC(F)F | 26 |
| OC(O)=C=CC(F)F | 43 |

| isomer | energy |
|---|---|
| C/C(Br)=C/Br | 0 |
| C=C(Br)CBr | 1 |
| Br/C=C\CBr | 1 |
| Br[C@@H]1C[C@@H]1Br | 12 |

| isomer | energy |
|---|---|
| C[C@@H](C(N)=O)[C@@H](N)O | 0 |
| C[C@@H](C(=N)O)[C@@H](N)O | 13 |
| C[C@@H]1[C@@H](N)O[C@]1(N)O | 24 |
| C[C@@H]1[C@H](O)N[C@@]1(N)O | 27 |

| isomer | energy |
|---|---|
| N[C@@]1(O)[C@H](O)SC[C@]1(F)C=O | 0 |
| N[C@@]1(O)[C@@H]2O[C@@H](O)[C@@]1(F)CS2 | 3 |
| N[C@@](O)(C=O)[C@@](F)(C=O)CS | 15 |
| N=C(O)C(O)SC/C(F)=C/O | 17 |

| isomer | energy |
|---|---|
| O=C(O)/C=C/OC(F)(F)F | 0 |
| O=C=CC(O)OC(F)(F)F | 21 |
| OC1=CC(OC(F)(F)F)O1 | 38 |
| OC(O)=C=COC(F)(F)F | 44 |